Calculated reaction path (electronic energies, gas phase; machine-learned potential, ±2 kJ/mol)

C=C1C(=S)CCN1N → CC1=C([S-])CC[N+]1=N ([1,4] hydrogen shift)

Start (Å)
C -1.97 -0.88 0.38
C -0.71 -0.43 0.38
C -0.08 0.37 1.45
S -0.73 0.82 2.86
C 1.32 0.70 0.97
C 1.22 0.48 -0.53
N 0.26 -0.61 -0.63
N -0.27 -0.92 -1.89
H -2.59 -0.69 1.24
H -2.35 -1.43 -0.46
H 1.61 1.71 1.26
H 2.01 -0.01 1.42
H 0.84 1.38 -1.04
H 2.16 0.20 -1.00
H 0.45 -1.40 -2.42
H -0.49 -0.06 -2.39

Saddle point (Å), 147 kJ/mol above the start
C -1.96 -0.74 0.01
C -0.63 -0.40 0.34
C 0.00 0.32 1.42
S -0.69 0.80 2.80
C 1.44 0.59 0.99
C 1.46 0.30 -0.51
N 0.22 -0.43 -0.71
N -0.38 -0.77 -1.87
H -2.72 -0.39 0.69
H -2.12 -1.76 -0.35
H 1.72 1.61 1.23
H 2.10 -0.08 1.54
H 1.43 1.21 -1.11
H 2.31 -0.30 -0.83
H 0.08 -0.26 -2.62
H -1.57 -0.47 -1.40

Product (Å), -28 kJ/mol from the start
C -2.04 -0.74 0.03
C -0.66 -0.23 0.16
C -0.03 0.35 1.29
S -0.69 0.60 2.77
C 1.40 0.71 0.90
C 1.52 0.28 -0.56
N 0.18 -0.27 -0.89
N -0.14 -0.74 -2.05
H -2.56 -0.59 0.97
H -2.03 -1.80 -0.23
H 1.56 1.77 1.04
H 2.09 0.18 1.55
H 1.71 1.10 -1.24
H 2.24 -0.51 -0.72
H 0.69 -0.65 -2.63
H -2.56 -0.22 -0.78

Bond lengths, start to saddle to product (Å; atoms in order): N8–H16 1.02, 1.32, 2.79; C1–H16 3.25, 1.48, 1.09